Calculated reaction path (electronic energies, gas phase; ±2 kJ/mol)

C=C1C(=O)[C@H](Br)C[C@@H]1C → Br.C=C1C(=O)C=CC1C (loss of hydrogen bromide)

Start (Å)
C -1.72 -0.92 1.38
C -0.80 -0.62 0.47
C 0.12 -1.66 -0.09
O 0.11 -2.84 0.15
C 1.07 -0.96 -1.06
Br 2.76 -0.71 -0.12
C 0.38 0.36 -1.38
C -0.50 0.72 -0.16
C 0.19 1.68 0.82
H -2.40 -0.18 1.77
H -1.81 -1.94 1.73
H 1.31 -1.58 -1.91
H 1.08 1.15 -1.64
H -0.27 0.19 -2.25
H -1.42 1.18 -0.50
H -0.49 1.91 1.65
H 1.09 1.24 1.23
H 0.45 2.61 0.32

Saddle point (Å), 233 kJ/mol above the start
C -1.23 -0.84 1.76
C -0.70 -0.67 0.55
C -0.03 -1.78 -0.18
O -0.08 -2.97 0.05
C 0.64 -1.15 -1.35
Br 2.98 -0.53 0.03
C 0.39 0.24 -1.36
C -0.63 0.60 -0.27
C -0.27 1.85 0.51
H -1.70 -0.03 2.31
H -1.19 -1.82 2.23
H 1.18 -1.72 -2.09
H 1.49 0.40 -0.85
H 0.44 0.80 -2.28
H -1.60 0.75 -0.76
H -1.04 2.07 1.26
H 0.68 1.71 1.03
H -0.19 2.71 -0.15

Product (Å), 46 kJ/mol from the start
C -1.47 -0.85 1.66
C -0.88 -0.65 0.48
C -0.15 -1.74 -0.24
O -0.04 -2.89 0.10
C 0.42 -1.11 -1.46
Br 3.62 0.01 0.52
C 0.07 0.19 -1.50
C -0.78 0.62 -0.32
C -0.18 1.80 0.44
H -1.99 -0.05 2.18
H -1.44 -1.83 2.11
H 1.00 -1.65 -2.19
H 2.51 -0.33 -0.29
H 0.35 0.88 -2.28
H -1.77 0.91 -0.70
H -0.82 2.07 1.28
H 0.80 1.55 0.83
H -0.08 2.67 -0.21

Changing bonds at start, saddle and product (Å; atoms numbered as listed): C5–Br6 1.96, 2.79, 3.93; C7–H13 1.09, 1.23, 2.77; Br6–H13 2.93, 1.96, 1.42


O=C=CO[C@H]1O[C@@H]1Cl → O=C=COC(Cl)C=O

Start (Å)
O 1.35 0.96 -3.29
C 1.15 0.33 -2.34
C 0.95 -0.39 -1.25
O 0.77 0.25 -0.03
C -0.51 0.10 0.45
O -0.78 -1.13 1.12
C -0.68 0.04 1.89
Cl -2.15 0.62 2.64
H 0.98 -1.47 -1.29
H -1.30 0.44 -0.20
H 0.17 0.11 2.55

Saddle point (Å), 130 kJ/mol above the start
O 1.42 1.87 -2.92
C 1.09 0.98 -2.26
C 0.70 -0.05 -1.53
O 0.69 0.11 -0.13
C -0.39 -0.24 0.49
O -0.63 -1.69 1.98
C -0.41 -0.45 1.92
Cl -2.02 0.86 2.13
H 0.49 -1.02 -1.95
H -1.24 -0.59 -0.08
H 0.26 0.08 2.59

Product (Å), -69 kJ/mol from the start
O 0.63 2.47 -2.29
C 0.57 1.38 -1.90
C 0.52 0.13 -1.49
O 0.72 -0.15 -0.14
C -0.46 -0.38 0.56
O -0.57 -1.83 2.45
C -0.06 -0.87 1.94
Cl -1.38 1.14 0.82
H 0.37 -0.68 -2.19
H -1.13 -1.07 0.06
H 0.73 -0.27 2.43

Bond lengths, start to saddle to product (Å; atoms in order): C5–O6 1.42, 2.10, 2.39; C7–Cl8 1.75, 2.08, 2.66; C5–Cl8 2.78, 2.56, 1.80